Easiest reactions found, calculated (gas phase, electronic energies; relative to separate molecules; ±3 kJ/mol)

From CCCN=C=O.C[SiH]1SC1=S

| product | reaction energy (kJ/mol) | barrier (kJ/mol) |
|---|---|---|
| CCCN1C(=O)SC(=S)[SiH]1C | -191 | -6 |
| CCCN(C=O)[Si]1(C)SC1=S | -155 | 43 |
| CCCN1C(=O)C(=S)S[SiH]1C | -228 | 60 |
| CCCN=C=[O+][Si](C)([S-])C=S | -93 | 104 |
| CCCNC(=O)SC1=[Si](C)S1 | 24 | 194 |